Computed reactions and their energies (gas phase, no zero-point energy; relative to separate molecules; products apart, ions in contact; closed-shell steps only; machine-learned potential)

# C=NC(/N=C/OP)(OC)ON
* C/N=C(/N=C/OP)ON.C=O, energy change 14.6 ± 0.8 kcal/mol  (loss of formaldehyde)
* C=N/C(=N\COP)OC.N=O, energy change 32.0 ± 2.1 kcal/mol
* C#N.CO/C(=N\COP)ON, energy change 5.9 ± 0.8 kcal/mol  (loss of hydrogen cyanide)
* C/N=C(/N=C/OP)OC.N=O, energy change 22.2 ± 2.1 kcal/mol
* C=N/C(=N\COP)ON.C=O, energy change 19.8 ± 0.8 kcal/mol  (loss of formaldehyde)
* C=N[C@@]1(OC)N[C@@H](OP)NO1, energy change -8.8 ± 0.8 kcal/mol

# NC1(S)NC=C1F
* N=C/C(F)=C(/N)S, energy change -25.5 ± 0.5 kcal/mol  (ring opening)
* N=C/C(F)=C(\N)S, energy change -27.2 ± 0.5 kcal/mol  (ring opening)
* [NH3+]C1([S-])NC=C1F, energy change 17.1 ± 0.5 kcal/mol  ([1,3] hydrogen shift)
* N=CC(F)C(N)=S, energy change -37.5 ± 0.5 kcal/mol
* N=C1NC=C1F.S, energy change 14.9 ± 0.5 kcal/mol  (loss of hydrogen sulfide)

# C/C=N/OOC.CCP1NCS1
* C/C=N/[O-].CCP1(OC)=[NH+]CS1, energy change -17.7 ± 2.2 kcal/mol  (substitution at oxygen)

# C=NC(Cl)(/C=C/C)OC(C)=N
* C/C=C/C(Cl)=N/CNC(C)=O, energy change -29.0 ± 0.8 kcal/mol  ([3,3] sigmatropic shift)

# FC1(CS)CO1
* OCC1(F)CS1, energy change -8.7 ± 0.4 kcal/mol
* O=C(CF)CS, energy change -16.7 ± 0.4 kcal/mol
* O=CC(F)CS, energy change -13.8 ± 0.4 kcal/mol
* F.S/C=C1\CO1, energy change 27.3 ± 0.4 kcal/mol  (loss of hydrogen fluoride)
* F.S/C=C1/CO1, energy change 27.1 ± 0.4 kcal/mol  (loss of hydrogen fluoride)
* OC/C(F)=C\S, energy change -3.1 ± 0.4 kcal/mol
* OC/C(F)=C/S, energy change -5.8 ± 0.4 kcal/mol
* FC1(S)COC1, energy change 6.4 ± 0.4 kcal/mol

# C/N=C1\COC1C
* C=O.CC=C=NC, energy change 19.6 ± 0.5 kcal/mol  (retro-[2+2] cycloaddition)
* C=C/C(CO)=N/C, energy change -4.8 ± 0.5 kcal/mol
* C[C@@H]1N(C)[C@]12CO2, energy change 25.4 ± 0.5 kcal/mol
* CNC1=C(C)OC1, energy change 9.7 ± 0.5 kcal/mol  ([1,3] hydrogen shift)